Calculated barriers (electronic energies, gas phase; relative to separate molecules; ±0.03 eV)

reaction, barrier (eV)
C#N.N#C/C=C/C1CCC1>>N#CC(C=N)C=C1CCC1  1.59